Reactions found by calculation (gas phase, no zero-point energy; products apart; closed-shell steps only; from a machine-learned potential)

COC(=O)C(=O)/C=C/C(O)S([CH3:1])=[O:2] → COC(=O)C(=O)/C=C/C(O)[S+]([CH2-:1])[OH:2] ([1,3] hydrogen shift): broken C1-H3; formed O2-H3; Ea = 52.9 ± 0.9 kcal/mol   ΔE = 29.4 ± 0.9 kcal/mol

COC(=O)C(=O)/[CH:3]=[CH:2]/[CH:1](O)S(C)=O → COC(=O)C(=O)[CH:3]1[C:1](O)(S(C)=O)[CH2:2]1 (rearrangement): broken C1-H4; formed C1-C3, C2-H4; Ea = 69.8 ± 0.9 kcal/mol   ΔE = 6.2 ± 0.9 kcal/mol

COC(=O)C(=O)/C=[CH:3]/[CH:1](S(C)=O)[OH:2] → COC(=O)C(=O)C=[CH2:3].CS(=O)[CH:1]=[O:2] (fragmentation): broken C1-C3, O2-H4; formed C3-H4; Ea = 81.8 ± 2.3 kcal/mol   ΔE = 23.9 ± 0.9 kcal/mol


C[C@@:1]12[C@@H](OCC[CH2:2]1)[CH2:3]2 → C[C:1]1=[CH:2]CCOC1[CH3:3] (rearrangement): broken C1-C3, C2-H4; formed C3-H4; Ea = 71.8 ± 0.4 kcal/mol   ΔE = -13.0 ± 0.3 kcal/mol

C[C@]12CCC[O:1][C@H:2]1[CH2:3]2 → CC1(CCC[OH:1])[CH:2]=[CH:3]1 (rearrangement): broken O1-C2, C3-H4; formed O1-H4; Ea = 79.1 ± 0.4 kcal/mol   ΔE = 36.9 ± 0.3 kcal/mol

C[C@:1]12CCCO[C@H:2]1[CH2:3]2 → C[C:1]1=[CH:3][CH2:2]OCCC1 (rearrangement): broken C1-C2, C3-H4; formed C2-H4; Ea = 86.7 ± 0.3 kcal/mol   ΔE = -5.5 ± 0.3 kcal/mol

C1CO[C@H:3]2C[C@@:2]2([CH3:1])C1 → C1CO[CH2:3]C[C:2](=[CH2:1])C1 (rearrangement): broken C1-H4, C2-C3; formed C3-H4; Ea = 90.7 ± 0.3 kcal/mol   ΔE = -4.4 ± 0.3 kcal/mol


CCC/C(=N/[NH2:3])[CH2:1][CH3:2] → CCCC(N=[NH:3])=[CH2:1].[CH4:2] (loss of methane): broken C1-C2, N3-H4; formed C2-H4; Ea = 73.7 ± 0.6 kcal/mol   ΔE = 24.0 ± 0.6 kcal/mol

CCC/[C:1](=N/[NH2:3])[CH2:2]C → CCC[C:1]#[N+][NH-:3].C[CH3:2] (loss of ethane): broken C1-C2, N3-H4; formed C2-H4; Ea = 82.8 ± 0.6 kcal/mol   ΔE = 44.5 ± 0.6 kcal/mol